Isomers by computed energy, kcal/mol (gas phase, no zero-point energy; best shapes found; from a machine-learned potential, ±0.6 kcal/mol)

COC(=S)C(C)=C=C(C)OP  0.0
COC1=C(C)/C(=C(\C)OP)S1  2.7
CO[C@H]1SC([C@]2(C)OP2)=C1C  3.3
COC1=C(C)C(/C(C)=[O+]\[PH-])S1  27.7

C/C=C\N[SiH2]CC  0.0
C[C@H]1[SiH2]CC[C@H]1N  4.9
CC[SiH2]C(C)C=N  12.3

CC1=C(C)C(=N)CO1  0.0
CC1(C=O)CCC1=N  15.8
C[C@]12C[C@H]1OCC2=N  23.0
CO[C@@H]1C[C@]1(C)C#N  23.3
C[C@@H]1C[C@H]1OCC#N  27.1
C[C@]12[C@@H]3[C@H]1OC[C@@]32N  46.7
CC1(C(=N)CO)C=C1  55.9

COC1(C)CPCO1  0.0
COCPCC(C)=O  6.8
C=PCC(C)(O)OC  9.3
C=C(CPCO)OC  17.8